Loss of isocyanic acid, calculated (gas phase, electronic energies; products apart; closed-shell steps only; machine-learned potential)

reaction energy, barrier in kcal/mol
C=C=C(C)C(C)N=C=O>>C=C=C(C)C=C.N=C=O  16.1 ± 0.6  63.2 ± 0.6
CC(=O)C(N)(S)C(N)=O>>C/C(O)=C(\N)S.N=C=O  26.4 ± 0.6  46.7 ± 0.6
NC(=O)C(C/N=C\O)N=S>>N=C=O.O/C=N\C/C=N/S  0.2 ± 2.1  39.9 ± 2.1
CC(Br)CCCOC=N>>CCCC(C)Br.N=C=O  -8.4 ± 0.6  90.5 ± 2.1
NC(=O)COC(=O)O>>COC(=O)O.N=C=O  16.1 ± 0.6  94.1 ± 0.6